Calculated reaction energies (electronic energies, gas phase; products apart; closed-shell steps only; machine-learned potential)

Start: CNC(=O)C(N)c1ccc(C(F)(F)F)cc1

| product | reaction energy (kcal/mol) |
|---|---|
| CN=C=O.NCc1ccc(C(F)(F)F)cc1 | 21.5 ± 1.1 |


Start: CC(C)CNC(=O)CN

| product | reaction energy (kcal/mol) |
|---|---|
| CC(C)CN/C(O)=C\N | 27.0 ± 0.6 |
| C=C(C)C.N=C(O)CN | 30.2 ± 0.6 |
| CC(C)C[NH2+]/C([O-])=C/N | 45.0 ± 0.6 |
| C.C=CCNC(=O)CN | 23.6 ± 0.6 |


Start: CP(C)C(N)C(=O)NCCl

| product | reaction energy (kcal/mol) |
|---|---|
| C=NC(=O)C(N)P(C)C.Cl | 31.9 ± 0.7 |
| CP(C)/C(N)=C(\O)NCCl | 20.6 ± 0.7 |
| CP(C)CN.O=C=NCCl | 26.9 ± 0.7 |


Start: N#CCCNC(=O)C(N)CCl

| product | reaction energy (kcal/mol) |
|---|---|
| C=C(N)C(=O)NCCC#N.Cl | 13.8 ± 0.8 |
| N#CCCNC(=O)C([NH3+])[CH-]Cl | 57.2 ± 0.8 |
| C=C=N.C=NC(=O)C(N)CCl | 60.7 ± 0.8 |
| N=C1CCN1C(=O)C(N)CCl | 19.4 ± 0.8 |
| N#CCCN=C=O.NCCCl | 23.5 ± 0.8 |
| CCl.N#CCCNC(=O)C=N | 21.4 ± 0.8 |
| C=NC(=O)C(N)CCl.CC#N | 32.8 ± 0.8 |


Start: CC(C)CNC(=O)C(N)N

| product | reaction energy (kcal/mol) |
|---|---|
| CC(C)CNC(=O)C=N.N | 15.3 ± 0.7 |
| C=C(C)C.N=C(O)C(N)N | 32.3 ± 0.7 |
| C=CC.CNC(=O)C(N)N | 26.7 ± 0.7 |
| CC(C)CN=C=O.NCN | 23.4 ± 0.7 |
| CCC(C)OC(=N)C(N)N | 17.8 ± 0.7 |


Start: CC(=O)OC(N)C(=O)NCB(O)O

| product | reaction energy (kcal/mol) |
|---|---|
| CC(=O)O.N=CC(=O)NCB(O)O | 14.9 ± 0.9 |
| C[C@]1(O)N[C@H](C(=O)NCB(O)O)O1 | 22.5 ± 0.9 |
| CC(=O)OCN.O=C=NCB(O)O | 19.8 ± 0.9 |


Start: NCC(=O)NCBr

| product | reaction energy (kcal/mol) |
|---|---|
| Br.C=NC(=O)CN | 31.4 ± 0.5 |
| N/C=C(/O)NCBr | 22.5 ± 0.5 |
| N=C(CN)OCBr | 20.9 ± 0.5 |
| CN.O=C=NCBr | 25.0 ± 0.5 |


Start: CSC(N)C(=O)NCCCl

| product | reaction energy (kcal/mol) |
|---|---|
| CS.N=CC(=O)NCCCl | 19.6 ± 0.7 |
| CS[C@H]1N[C@@]1(O)NCCCl | 38.2 ± 0.7 |
| C=CNC(=O)C(N)SC.Cl | 15.7 ± 0.7 |
| C=CCl.CSC(N)C(N)=O | 21.5 ± 0.7 |
| CSCN.O=C=NCCCl | 21.6 ± 0.7 |


Start: NC(C=O)C(=O)NCCC(=O)O

| product | reaction energy (kcal/mol) |
|---|---|
| N/C=C/O.O=C=NCCC(=O)O | 33.7 ± 0.8 |
| NC(C=O)C1=NCCC(O)(O)O1 | 25.7 ± 0.8 |
| NC(C=O)C(=O)NCC=C=O.O | 39.9 ± 0.8 |


Start: CCCNC(=O)C(N)C(F)(F)F

| product | reaction energy (kcal/mol) |
|---|---|
| CCCN/C(O)=C(\N)C(F)(F)F | 19.7 ± 0.8 |
| C=C.CNC(=O)C(N)C(F)(F)F | 27.6 ± 0.8 |
| CCCNC=O.N=CC(F)(F)F | 28.7 ± 0.8 |
| CCCNC(=O)C=N.FC(F)F | 20.7 ± 0.8 |


Start: CP(C)C(N)C(=O)NCC=O

| product | reaction energy (kcal/mol) |
|---|---|
| CP(C)[C@H](N)C1=NC[C@@H](O)O1 | 6.7 ± 0.8 |
| CP(C)C(N)/C(O)=N\CC=O | 18.7 ± 0.8 |
| C=PC.N/C=C(/O)NCC=O | 58.0 ± 0.8 |


Start: NC(Cl)C(=O)NCc1cccs1

| product | reaction energy (kcal/mol) |
|---|---|
| Cl.N=CC(=O)NCc1cccs1 | 15.8 ± 0.8 |
| NC(Cl)/C(O)=N\Cc1cccs1 | 16.1 ± 0.8 |
| NCCl.O=C=NCc1cccs1 | 18.5 ± 0.8 |
| C=C=CC(=S)CNC(=O)C(N)Cl | 47.8 ± 0.8 |